Lowest calculated barriers found (gas phase, no zero-point energy; reactants and products apart; closed-shell steps only; from a machine-learned potential, ±0.7 kcal/mol)

Reactions of C=C(/C=C(/C)ON)[SiH](C)C
1. CC1C=C([SiH](C)C)CNO1; barrier 55.9 kcal/mol, energy change -11.2 kcal/mol
2. C=C(CC1(C)NO1)[SiH](C)C; barrier 79.8 kcal/mol, energy change +2.4 kcal/mol
3. C=C=CC(=C)[SiH](C)C.NO; barrier 85.0 kcal/mol, energy change +32.5 kcal/mol


Reactions of CC1(O)C=CN1.OCC(O)CBr
1. C[C@@]1(O)C[C@@H](O[C@H](CO)CBr)N1; barrier 31.1 kcal/mol, energy change -26.0 kcal/mol  (addition)
2. C[C@@]1(O)NC[C@H]1OC[C@H](O)CBr; barrier 59.0 kcal/mol, energy change -20.6 kcal/mol  (addition)


Reactions of C1NCSNO1.N#CO
1. C=NCS[NH2+][O-].N=C=O; barrier 10.6 kcal/mol, energy change +8.3 kcal/mol
2. N=C(O)N1OCNCS1; barrier 45.0 kcal/mol, energy change -28.7 kcal/mol  (addition)